Calculated barriers (gas phase, no zero-point energy; closed-shell steps only; from a machine-learned potential)

reactant: O=C1CC2=C[CH2:1][CH:2]12
product: O=C1CC(C=[CH2:1])=[CH:2]1
bonds: broken C1-C2
barrier: 87 ± 1 kJ/mol

reactant: O=[C:1]1[CH2:2][C:3]2=CC[CH:4]12
product: O=[C:1]=[CH:4]CC=[C:3]=[CH2:2]
bonds: broken C1-C2, C3-C4
barrier: 136 ± 1 kJ/mol

reactant: C1=C2C(C1)C(=[O:1])[CH2:2]2
product: C1=C2C(C1)C([OH:1])=[CH:2]2
bonds: broken C2-H3; formed O1-H3
barrier: 344 ± 1 kJ/mol

reactant: C=C[C@@:1]1([OH:2])[C@@H](C)C(=S)C(=N)[O:3]1
product: C=C[C:1](C(C)C(=S)C(=N)[OH:3])=[O:2]
bonds: broken C1-O3, O2-H4; formed O3-H4
barrier: 197 ± 3 kJ/mol

reactant: C1[SiH2][C@H]2C[C@:2]1([OH:1])[NH:3]C2
product: C1[SiH2]C(C[NH2:3])C[C:2]1=[O:1]
bonds: broken O1-H4, C2-N3; formed N3-H4
barrier: 169 ± 2 kJ/mol

reactant: C1N[C@@:2]2([OH:1])C[C@@H]1[SiH2][CH2:3]2
product: C1N[C:2](=[O:1])CC1[SiH2][CH3:3]
bonds: broken O1-H4, C2-C3; formed C3-H4
barrier: 244 ± 2 kJ/mol

reactant: C1[SiH2][C@@H]2C[C@@:2]1([OH:1])[NH:3]C2
product: C1[SiH2]C2C[C:2]1=[N:3]C2.[OH2:1]
bonds: broken O1-C2, N3-H4; formed O1-H4
barrier: 294 ± 3 kJ/mol

reactant: C1N[C@:2]2([OH:1])C[SiH2][C@H]1[CH2:3]2
product: C1N[C:2](=[O:1])C[SiH2]C1[CH3:3]
bonds: broken O1-H4, C2-C3; formed C3-H4
barrier: 295 ± 3 kJ/mol

reactant: O[C@]12C[SiH2][C@H](C[NH:1]1)[CH2:2]2
product: O[C@]12C[SiH2][C@H](C[NH2+:1]1)[CH-:2]2
bonds: broken C2-H3; formed N1-H3
barrier: 304 ± 2 kJ/mol

reactant: C=C[C-]1[S+:1]2[O:2][C:3]12C
product: C=CC(=[S:1])[C:3](C)=[O:2]
bonds: broken S1-O2, S1-C3
barrier: 92 ± 9 kJ/mol

reactant: C([C-]1[S+:2]2O[C:3]12[CH3:4])=[CH2:1]
product: C(=C1\[S:2]O[C:3]1=[CH2:4])/[CH3:1]
bonds: broken S2-C3, C4-H5; formed C1-H5
barrier: 185 ± 2 kJ/mol

reactant: C[C@@H:1]([NH2:2])[O:3][C@@H]1C=CCO1
product: C1=CC([OH:3])OC1.C[CH:1]=[NH:2]
bonds: broken C1-O3, N2-H4; formed O3-H4
barrier: 218 ± 3 kJ/mol

reactant: C1=C[C@@H](O[C@@H:2]([CH3:1])[NH2:3])OC1
product: C1=CC(O[CH:2]=[NH:3])OC1.[CH4:1]
bonds: broken C1-C2, N3-H4; formed C1-H4
barrier: 378 ± 3 kJ/mol

reactant: Cc1ccc(C[C:2]#[C:1][CH2:3]C(O)=[O:4])cc1
product: Cc1ccc(C[c:2]2[cH:1][cH:3]c(O)[o:4]2)cc1
bonds: broken C3-H5; formed C1-H5, C2-O4
barrier: 322 ± 2 kJ/mol

reactant: CC1(O[C@H](N)[C@@H:2](C=[CH2:1])[SH:3])CC1
product: CC1(OC(N)/[C:2](=C/[CH3:1])[SH:3])CC1
bonds: broken C2-H4, S3-H5; formed C1-H5, S3-H4
barrier: 230 ± 3 kJ/mol

reactant: C=C[C@@H:1]([SH:2])[C@@H:3](N)OC1(C)CC1
product: C=C[CH:1]=[S:2].CC1(O[CH2:3]N)CC1
bonds: broken C1-C3, S2-H4; formed C3-H4
barrier: 317 ± 4 kJ/mol

reactant: CC1(O[C@H](N)[C@H](S)[CH:2]=[CH2:1])[CH2:3][CH2:4]1
product: C[C@]12O[C@H](N)[C@H](S)[C@H:2]([CH2:1][CH2:4]1)[CH2:3]2
bonds: broken C3-C4; formed C1-C4, C2-C3
barrier: 321 ± 9 kJ/mol

reactant: CC(=O)[NH:2]C#[C:1]Cc1ccco1
product: CC(=O)[N:2]=C=[CH:1]Cc1ccco1
bonds: broken N2-H3; formed C1-H3
barrier: 314 ± 4 kJ/mol

reactant: O=[C:2]([NH:1]C#CCc1ccco1)[CH3:3]
product: O=[C:2]=[N:1]C#CCc1ccco1.[CH4:3]
bonds: broken N1-H4, C2-C3; formed C3-H4
barrier: 349 ± 4 kJ/mol